Computed reactions, easiest found (gas phase, no zero-point energy; relative to separate molecules)

reaction, reaction energy, barrier (kJ/mol)
NC1(O)CC1=O.[SH+]=CC=[B-]1CC1>>N[C@@]1(O[C@@H](S)CB2CC2)CC1=O  -43 ± 4  205 ± 4
C/C=C1\SC1F.CC1CCP1O>>CC[C@@]1(OP2CC[C@@H]2C)S[C@H]1F  -97 ± 4  202 ± 9
FC#CNCF.FC1C=C(Cl)S1>>FC[NH+]1[C-]=C(F)C2(Cl)SC(F)C12  -101 ± 4  89 ± 4